Lowest calculated barriers found (electronic energies, gas phase; reactants and products apart; closed-shell steps only)

CS/C(=N\N)N(O)S

| product | barrier (kcal/mol) | reaction energy (kcal/mol) | kind |
|---|---|---|---|
| CS/C(N=S)=N\N.O | 36.3 ± 0.6 | -14.2 ± 2.1 | loss of water |

C=N/C(C)=C/O.CC(CO)CCl

| product | barrier (kcal/mol) | reaction energy (kcal/mol) | kind |
|---|---|---|---|
| C=N[C@@H](C)[C@H](O)OC[C@@H](C)CCl | 56.5 ± 0.9 | -19.8 ± 0.8 | addition |
| C/C(CO)=N/CCC(CO)CCl | 61.4 ± 0.8 | -17.9 ± 0.8 | addition |
| C=N[C@@H](C)[C@H](O)C[C@@H](CO)CCl | 94.9 ± 0.9 | -19.4 ± 0.8 | addition |

C[C@@]1(S)S[C@H]1/C=N/O

| product | barrier (kcal/mol) | reaction energy (kcal/mol) | kind |
|---|---|---|---|
| CC(=S)C(S)/C=N/O | 34.5 ± 0.6 | 1.1 ± 0.6 |  |
| CC(=S)S/C=C/NO | 50.0 ± 0.6 | 6.1 ± 0.6 |  |
| C=C(S)C(S)/C=N/O | 50.9 ± 0.6 | 5.5 ± 0.6 |  |
| C[C@@]1(S)S[C@H]1C#N.O | 64.3 ± 0.6 | -28.6 ± 0.6 | loss of water |
| CC(=S)SC/C=N/O | 70.1 ± 0.6 | -7.5 ± 0.6 |  |
| CC1(S)S/C1=C/NO | 71.5 ± 0.6 | 20.1 ± 0.6 | [1,3] hydrogen shift |

CC(C)(C)NN.F/C=C/CNS

| product | barrier (kcal/mol) | reaction energy (kcal/mol) | kind |
|---|---|---|---|
| CC(C)(C)NNC(F)CCNS | 49.3 ± 0.8 | -29.5 ± 0.8 | addition |

CB(C)S/N=C(/C)NN

| product | barrier (kcal/mol) | reaction energy (kcal/mol) | kind |
|---|---|---|---|
| C=C(NN)NSB(C)C | 59.0 ± 0.6 | 10.6 ± 0.6 | [1,3] hydrogen shift |

N[C@@H]1N[C@](N)(O)[C@H]1F

| product | barrier (kcal/mol) | reaction energy (kcal/mol) | kind |
|---|---|---|---|
| NC(=O)C(F)C(N)N | 35.0 ± 0.6 | -23.9 ± 0.6 |  |
| N=C(O)C(F)C(N)N | 53.0 ± 0.6 | -12.2 ± 0.6 |  |
| N=CC(F)C(N)(N)O | 53.3 ± 0.6 | -7.6 ± 0.6 |  |

C=CC(=C)CF.C[C@]12C[C@H](S1)S2

| product | barrier (kcal/mol) | reaction energy (kcal/mol) | kind |
|---|---|---|---|
| C/C(=C\CC[C@]12C[C@H](S1)S2)CF | 53.0 ± 2.2 | -22.0 ± 0.8 | addition |

C=CC(N)(O)N1CO1

| product | barrier (kcal/mol) | reaction energy (kcal/mol) | kind |
|---|---|---|---|
| C=CC(=O)N1CO1.N | 36.9 ± 0.6 | 7.6 ± 0.6 | loss of ammonia |
| C=C/N=C(\N)O.C=O | 43.4 ± 0.6 | -39.3 ± 0.6 | loss of formaldehyde |
| C1NO1.C=CC(=N)O | 54.8 ± 0.6 | 11.2 ± 0.6 |  |
| C=CC(=N)N1CO1.O | 63.3 ± 0.6 | 11.4 ± 0.6 | loss of water |

C=NC(C)(C)C(=C=CC)CF

| product | barrier (kcal/mol) | reaction energy (kcal/mol) | kind |
|---|---|---|---|
| CC(C)=NCC(C)C#CCF | 34.9 ± 0.8 | -3.4 ± 0.8 | [3,3] sigmatropic shift |
| C=NC(=C)C.CCC#CCF | 60.2 ± 0.8 | 23.9 ± 0.8 |  |

C/C=C(/N)C(O)CN

| product | barrier (kcal/mol) | reaction energy (kcal/mol) | kind |
|---|---|---|---|
| C=N.CC/C(N)=C/O | 49.4 ± 0.6 | 20.8 ± 0.6 |  |
| CCC(=N)C(O)CN | 64.5 ± 0.6 | -6.3 ± 0.6 | [1,3] hydrogen shift |
| CC[C@@]1(N)NC[C@H]1O | 65.9 ± 0.6 | 5.1 ± 0.6 |  |
| C=C/C(N)=C/CN.O | 69.7 ± 0.6 | 8.3 ± 0.6 | loss of water |
| C=C(O)/C(N)=C\C.N | 71.9 ± 0.6 | 10.4 ± 0.6 | loss of ammonia |
| C/C=C/N.NCC=O | 100.2 ± 0.6 | 15.4 ± 0.6 |  |

CC(=O)C(N)C(C)(C)C

| product | barrier (kcal/mol) | reaction energy (kcal/mol) | kind |
|---|---|---|---|
| CC(C)(C)[C@@H]1N[C@]1(C)O | 60.7 ± 0.6 | 19.7 ± 0.6 |  |
| C=C=O.CC(C)(C)CN | 86.4 ± 0.6 | 28.4 ± 0.6 | loss of ketene |
| CC(=O)C=N.CC(C)C | 103.1 ± 0.7 | 19.9 ± 0.6 |  |

C[C@@H]1[C@@H]2CN[C@H]1OC2

| product | barrier (kcal/mol) | reaction energy (kcal/mol) | kind |
|---|---|---|---|
| C[C@H]1C=NC[C@@H]1CO | 54.1 ± 0.6 | 0.3 ± 0.6 |  |
| C[C@H]1CNC[C@@H]1C=O | 59.8 ± 0.6 | -1.1 ± 0.6 |  |
| CC1=CNCC1CO | 60.4 ± 0.7 | 4.0 ± 0.6 |  |
| CCC1CN=COC1 | 98.0 ± 0.6 | -2.5 ± 0.6 |  |